Computed reactions, easiest found (gas phase, no zero-point energy; products apart)

Reactions of C[SiH2][C@@H]1C[C@@H]1O
  C1=CC1.C[SiH2]O   ΔE 0.76 ± 0.02 eV, Ea = 2.28 ± 0.02 eV
  C[SiH2]C/C=C/O   ΔE -0.36 ± 0.02 eV, Ea = 2.88 ± 0.09 eV
  C[SiH2]CCC=O   ΔE -0.71 ± 0.02 eV, Ea = 2.92 ± 0.02 eV
  C=C(CO)[SiH2]C   ΔE -0.22 ± 0.02 eV, Ea = 2.97 ± 0.02 eV
  C[SiH2]C(C)C=O   ΔE -0.78 ± 0.02 eV, Ea = 3.08 ± 0.02 eV
  C[SiH2]C1C=C1.O   ΔE 1.80 ± 0.02 eV, Ea = 3.65 ± 0.02 eV  (loss of water)

Reactions of C=C1N=C(C[SiH3])C(PC)N1
  C=C1[N-]C(C[SiH3])C(PC)=[NH+]1   ΔE 1.66 ± 0.03 eV, Ea = 2.32 ± 0.03 eV  ([1,2] hydrogen shift)
  CP[C@@H]1NC(C)=N[C@@]12C[SiH2]2   ΔE 0.50 ± 0.03 eV, Ea = 2.96 ± 0.03 eV
  CPc1[nH]c(C)nc1C[SiH3]   ΔE -1.09 ± 0.03 eV, Ea = 2.99 ± 0.03 eV  ([1,5] hydrogen shift)